Lowest calculated barriers found (gas phase, electronic energies; reactants and products apart; closed-shell steps only)

CCNC(=O)[C@@H](C)[C@H](C)S

| product | reaction energy (eV) | barrier (eV) |
|---|---|---|
| CCN.C[C@@H]1SC(=O)[C@H]1C | +1.02 ± 0.03 | 1.77 ± 0.03 |
| C=C.C[C@H](S)[C@H](C)C(=N)O | +1.48 ± 0.03 | 2.82 ± 0.03 |
| C=CC(C)C(=O)NCC.S | +0.99 ± 0.03 | 2.99 ± 0.03 |
| CCC(C)S.CCN=C=O | +0.82 ± 0.03 | 3.78 ± 0.03 |

C=C=C(Cl)C(O)SC

| product | reaction energy (eV) | barrier (eV) |
|---|---|---|
| C=C/C(Cl)=C/O.C=S | +0.24 ± 0.02 | 1.59 ± 0.02 |
| C=C=C(Cl)C=O.CS | +0.55 ± 0.02 | 2.12 ± 0.02 |
| CC#CCl.CSC=O | +0.46 ± 0.02 | 2.12 ± 0.02 |
| C#C/C(Cl)=C\SC.O | +0.52 ± 0.02 | 3.02 ± 0.02 |
| C=C=CCl.CSC=O | +0.36 ± 0.02 | 3.19 ± 0.02 |

C[C@@H]1C[C@](F)(Cl)[C@@]1(C)O

| product | reaction energy (eV) | barrier (eV) |
|---|---|---|
| C[C@@H]1C=C(F)[C@@]1(C)O.Cl | +1.19 ± 0.03 | 2.67 ± 0.03 |
| C[C@@H]1C=C(Cl)[C@@]1(C)O.F | +0.88 ± 0.03 | 2.73 ± 0.03 |
| C=C1[C@H](C)C[C@]1(F)Cl.O | +0.92 ± 0.03 | 3.28 ± 0.03 |
| C/C=C(\C)O.C=C(F)Cl | +1.22 ± 0.03 | 3.34 ± 0.09 |

CC1(C=O)C=N1.SCC1C=NO1

| product | reaction energy (eV) | barrier (eV) |
|---|---|---|
| C[C@@]1([C@@H](O)SC[C@H]2C=NO2)C=N1 | -0.48 ± 0.04 | 1.49 ± 0.04 |

C=COC(C)([SiH3])COCC

| product | reaction energy (eV) | barrier (eV) |
|---|---|---|
| C=COC(=C)C.CCO[SiH3] | -0.63 ± 0.03 | 1.66 ± 0.03 |
| CC=O.CCO/C=C(/C)[SiH3] | -0.09 ± 0.03 | 1.82 ± 0.03 |
| C=C([SiH3])COCC.CC=O | +0.11 ± 0.03 | 1.88 ± 0.03 |
| CC=O.CCOCC(C)=[SiH2] | +0.93 ± 0.03 | 2.40 ± 0.03 |
| C=C.C=COC(C)([SiH3])CO | +0.87 ± 0.03 | 3.17 ± 0.03 |
| C=COC(C)(C)[SiH3].CC=O | +0.17 ± 0.03 | 3.77 ± 0.09 |

C=C1OCP1CCN

| product | reaction energy (eV) | barrier (eV) |
|---|---|---|
| C=C=O.C=PCCN | +0.55 ± 0.02 | 2.17 ± 0.09 |
| CC12NCCP1CO2 | -0.63 ± 0.02 | 2.43 ± 0.02 |
| C=C(O)P1CCNC1 | -1.07 ± 0.02 | 2.43 ± 0.02 |
| C=CP1COC1=C.N | +0.68 ± 0.02 | 2.64 ± 0.02 |
| C=C=PCCN.C=O | +1.21 ± 0.02 | 2.83 ± 0.09 |
| C=C1OCP1.C=CN | +1.08 ± 0.02 | 3.01 ± 0.03 |

CB1[C@@H](N)[C@@H]1N

| product | reaction energy (eV) | barrier (eV) |
|---|---|---|
| C/[B-](C=[NH2+])=C/N | -0.92 ± 0.02 | 0.16 ± 0.02 |
| CB/C(N)=C/N | -1.55 ± 0.02 | 0.46 ± 0.02 |
| C=[BH-]C(N)C=[NH2+] | -0.02 ± 0.02 | 1.87 ± 0.02 |

CC1(N)C=CPCC1

| product | reaction energy (eV) | barrier (eV) |
|---|---|---|
| C/C(N)=C\C=P.C=C | +1.63 ± 0.02 | 2.39 ± 0.03 |
| C.NC1=CC=PCC1 | +0.37 ± 0.02 | 2.90 ± 0.02 |
| C=CPCCC(C)=N | +0.69 ± 0.02 | 3.20 ± 0.09 |
| CC1(N)CC=PCC1 | -0.07 ± 0.02 | 3.44 ± 0.09 |
| CCP/C=C\C(C)=N | +0.55 ± 0.02 | 4.41 ± 0.03 |